[R]NCC(=O)O: calculated barriers for 21 substituents R (gas phase, no zero-point energy; products apart; closed-shell steps only; lowest routes found; ±0.02 eV)

R = hydroxy: O=C(O)CNO → C=NO.O.[C-]#[O+]

R,barrier / eV,reaction energy / eV
bromo,2.90,+1.34
chloro,2.90,+1.32
trifluoromethyl,2.91,+1.73
2-furyl,2.93,+1.40
fluoro,2.96,+1.18
trifluoromethoxy,2.99,+1.24
phenoxy,3.03,+1.16
cyanomethyl,3.05,+1.46
methoxy,3.07,+1.12
4-pyridyl,3.08,+1.69
hydroxy,3.08,+1.11
methylthio,3.08,+1.39
mercapto,3.11,+1.47
methyl,3.11,+1.46
methoxymethyl,3.12,+1.53
vinyl,3.12,+1.59
benzyl,3.13,+1.47
silyl,3.14,+1.68
cyclopropyl,3.17,+1.41
trimethylsilyl,3.20,+1.75
fluoromethyl,3.38,+1.58